[R]C(O)=CC(=O)C[Si](C)(C)C ([1,5] hydrogen shift): computed barriers for 5 substituents R (gas phase, no zero-point energy; lowest routes found; ±0.8 kcal/mol)

R = formyl: C[Si](C)(C)CC(=O)/C=C(\O)C=O → C[Si](C)(C)C/C(O)=C/C(=O)C=O

| R | barrier (kcal/mol) | reaction energy (kcal/mol) |
|---|---|---|
| methylthio | 0.6 | -5.7 |
| methyl | 6.5 | 1.0 |
| formyl | 7.3 | 0.9 |
| H | 4.5 | -1.3 |
| bromo | 3.9 | -7.4 |